[R]C(CBr)OC(C)=O ([1,3] hydrogen shift): computed barriers against R (gas phase, electronic energies; closed-shell steps only; lowest routes found; ±0.8 kcal/mol)

R = propargyl: C#CCC(CBr)OC(C)=O → C#CCC(CBr)OC(=C)O

| R | barrier relative to R = H (kcal/mol) | reaction energy (kcal/mol) |
|---|---|---|
| H | 0.0 | 27.4 |
| 2-thienyl | 0.5 | 27.9 |
| propargyl | 0.7 | 28.6 |
| acetoxy | 0.9 | 28.2 |
| trifluoromethyl | 3.3 | 28.1 |
(R = H: 74.3 kcal/mol)